Calculated reactions (electronic energies, gas phase; relative to the pair in contact)

C=Cc1cccc[nH+]1.N

| product | barrier (kJ/mol) | kind |
|---|---|---|
| C=CC1=[NH+]C(N)C=CC1 | 224 ± 3 | addition |
| CC([NH3+])c1ccccn1 | 270 ± 3 | addition |
| [NH3+]CCc1ccccn1 | 272 ± 3 | addition |

C=NCC(C)=O.C=[N+]([O-])[O-]

| product | barrier (kJ/mol) | kind |
|---|---|---|
| C=NCC(C)([O-])C[N+](=O)[O-] | 26 ± 3 | addition |
| C=N/C=C(\C)[O-].C[N+](=O)[O-] | 60 ± 3 | hydrogen transfer between molecules |
| C=N[CH2-].C=[N+]([O-])OC(C)=O | 175 ± 3 | substitution at carbon |

O.[C-]#CC=O

| product | barrier (kJ/mol) | kind |
|---|---|---|
| [O-]C=C=CO | 126 ± 1 | addition |
| C#CC([O-])O | 226 ± 1 | addition |